Computed reactions, easiest found (gas phase, no zero-point energy; reactants and products apart; closed-shell steps only; from a machine-learned potential)

CC1(OS)CC1.CC1=C(F)S1
→ C/C([SH+]OC1(C)CC1)=C(/F)[S-]: activation energy 5 ± 1 kcal/mol, reaction energy -43 ± 1 kcal/mol
→ C/C(OC1(C)CC1)=C(\F)SS: activation energy 16 ± 1 kcal/mol, reaction energy -72 ± 1 kcal/mol
→ C=C(C)C(F)=S.C=C(C)OS: activation energy 28 ± 2 kcal/mol, reaction energy -53 ± 1 kcal/mol

* * *

CC(CO)SN.[C]1OC2CN12
→ C[C@H](CO)S[NH2+][C-]1O[C@H]2CN12: activation energy 9 ± 1 kcal/mol, reaction energy 1 ± 1 kcal/mol

* * *

CC1=C=C(N)B1.S=C1CC=CS1
→ CC1=[BH-]C(=[NH2+])[C@]12S[C@@]21CC=CS1: activation energy -4 ± 1 kcal/mol, reaction energy -45 ± 1 kcal/mol

* * *

CN/C=C1/CC1=S
→ C/N=C/C1=C(S)C1: activation energy 20 ± 1 kcal/mol, reaction energy 8 ± 1 kcal/mol
→ CSC1=C(C=N)C1: activation energy 56 ± 1 kcal/mol, reaction energy 3 ± 1 kcal/mol
→ C=C(C=S)/C=N/C: activation energy 60 ± 1 kcal/mol, reaction energy -24 ± 1 kcal/mol
→ C/[NH+]=C\C1=CC1[S-]: activation energy 67 ± 1 kcal/mol, reaction energy 33 ± 1 kcal/mol

* * *

F[C@H]1C(=S)N[C@@H]1Br
→ Br.FC1C=NC1=S: activation energy 43 ± 1 kcal/mol, reaction energy 33 ± 1 kcal/mol

* * *

CN1CCCC=C1S
→ CN1CCCCC1=S: activation energy 39 ± 1 kcal/mol, reaction energy -18 ± 1 kcal/mol
→ C=CCC/C(S)=N/C: activation energy 79 ± 1 kcal/mol, reaction energy 9 ± 1 kcal/mol

* * *

CCN(C)[C@](C)(CC)[C@H]1CO1
→ CCN(C)C(C)(CC)CC=O: activation energy 62 ± 2 kcal/mol, reaction energy -20 ± 1 kcal/mol

* * *

C=C=C(N)C(C)=C=C(C)C
→ C=C=C(N)/C(C)=C\C(=C)C: activation energy 71 ± 1 kcal/mol, reaction energy -7 ± 1 kcal/mol

* * *

CC1=C(O)N1C.N=NC(N)N
→ CNC(C)=C=O.N=NC(N)N: activation energy 7 ± 1 kcal/mol, reaction energy -48 ± 1 kcal/mol
→ CN1C(=O)C1(C)N(N)C(N)N: activation energy 10 ± 1 kcal/mol, reaction energy -63 ± 1 kcal/mol

* * *

C[C@H](F)[C@@](C)(C#N)C[SiH3]
→ CCC(C)(C#N)C[SiH2]F: activation energy 70 ± 1 kcal/mol, reaction energy -49 ± 1 kcal/mol
→ C=CF.CC(=C=N)C[SiH3]: activation energy 73 ± 1 kcal/mol, reaction energy 54 ± 1 kcal/mol
→ C[C@H](F)[C@@]1(C)[C]N[SiH2]C1: activation energy 77 ± 1 kcal/mol, reaction energy 17 ± 1 kcal/mol

* * *

NOC(S)(C=O)C=S
→ NO[C@]1(C=O)S[C@H]1S: activation energy 34 ± 1 kcal/mol, reaction energy -4 ± 1 kcal/mol
→ NO[C@]1(C=S)S[C@H]1O: activation energy 34 ± 1 kcal/mol, reaction energy 3 ± 1 kcal/mol
→ NO.O=CC(=S)C=S: activation energy 44 ± 1 kcal/mol, reaction energy 16 ± 1 kcal/mol

* * *

N[NH+](CCl)[B-]1(S)CC1=O
→ NN(CCl)B(S)CC=O: activation energy 39 ± 1 kcal/mol, reaction energy -56 ± 1 kcal/mol